Computed reactions, easiest found (gas phase, electronic energies; reactants and products apart; machine-learned potential, ±2 kJ/mol)

**O=C1OCC1Oc1ccccc1**
→ C=COc1ccccc1.O=C=O: reaction energy -74 kJ/mol   activation energy 186 kJ/mol
→ C=O.O=C=COc1ccccc1: reaction energy 185 kJ/mol   activation energy 242 kJ/mol
→ O=C1C=CC=CC1OC1=CCO1: reaction energy 222 kJ/mol   activation energy 288 kJ/mol
→ O=C=C(CO)Oc1ccccc1: reaction energy 95 kJ/mol   activation energy 338 kJ/mol
→ OC1=C(Oc2ccccc2)CO1: reaction energy 146 kJ/mol   activation energy 415 kJ/mol

**C=C1OC2CN12.CN/C(C)=C\P**
→ C/N=C(/C)[C@H](P)[C@]1(C)O[C@H]2CN21: reaction energy -101 kJ/mol   activation energy 194 kJ/mol